Computed reactions, easiest found (electronic energies, gas phase; relative to separate molecules; products apart, ions in contact; closed-shell steps only; machine-learned potential)

Reactions of C[C@@H]1C[C@@H](C(=O)F)O1

| product | barrier (eV) | reaction energy (eV) |
|---|---|---|
| C=CC(=O)F.CC=O | 2.55 ± 0.09 | +0.19 ± 0.02 |

Reactions of C=C1C(=O)NCC1(C)CN

| product | barrier (eV) | reaction energy (eV) |
|---|---|---|
| C=C1C(O)=NCC1(C)CN | 2.27 ± 0.03 | +0.47 ± 0.03 |
| C[C@@]12CNC[C@H]1C(=O)NC2 | 2.82 ± 0.03 | +0.26 ± 0.03 |
| C=C1[C@]2(C)CN[C@@]1(O)NC2 | 2.89 ± 0.03 | +1.00 ± 0.03 |
| C=C1C(=O)NCC1C.C=N | 4.35 ± 0.03 | +1.07 ± 0.03 |
| C=NC(=O)C(=C)C(C)CN | 4.97 ± 0.03 | +1.28 ± 0.03 |

Reactions of N#CC1CNCO1

| product | barrier (eV) | reaction energy (eV) |
|---|---|---|
| C=NCC(O)C#N | 2.30 ± 0.02 | +0.28 ± 0.02 |
| N=C=CCNC=O | 2.94 ± 0.02 | +0.21 ± 0.02 |
| N#C[C-]1C[NH2+]CO1 | 3.25 ± 0.02 | +2.60 ± 0.02 |
| C=NCOC=C=N | 3.26 ± 0.02 | +1.97 ± 0.02 |
| N#C/C=C/NCO | 3.63 ± 0.09 | -0.10 ± 0.02 |
| N=C1C2CN1CO2 | 4.24 ± 0.02 | +1.65 ± 0.02 |
| C=NCOCC#N | 4.54 ± 0.02 | +0.75 ± 0.02 |

Reactions of NC1=C[C@@H](F)C[C@@H]1O

| product | barrier (eV) | reaction energy (eV) |
|---|---|---|
| F.NC1=C(O)CC=C1 | 1.82 ± 0.03 | +0.58 ± 0.02 |
| N[C@@]12C[C@@H](F)C[C@@H]1O2 | 2.42 ± 0.03 | +0.58 ± 0.02 |
| NC1=CC(F)C=C1.O | 3.08 ± 0.02 | +0.78 ± 0.02 |
| NC1=CCC(F)=C1.O | 3.26 ± 0.02 | +0.67 ± 0.02 |
| NC1=CC[C@H](F)[C@H]1O | 3.34 ± 0.09 | +0.09 ± 0.02 |
| CC(F)/C=C(/N)C=O | 3.85 ± 0.02 | +0.33 ± 0.02 |
| N/C=C/C(F)CC=O | 3.95 ± 0.02 | +0.55 ± 0.02 |

Reactions of C#CPC(=O)C(C)CC

| product | barrier (eV) | reaction energy (eV) |
|---|---|---|
| C#C/P=C(/O)C(C)CC | 2.01 ± 0.03 | +0.24 ± 0.03 |
| CC[C@@H](C)[C@H]1OC=C=P1 | 2.11 ± 0.03 | +1.34 ± 0.03 |
| CC[C@@H](C)[C@@H]1OC=C=P1 | 2.13 ± 0.03 | +1.37 ± 0.03 |
| CCC(C)c1occp1 | 2.31 ± 0.03 | -1.56 ± 0.03 |
| C=C=P.CCC(C)=C=O | 2.62 ± 0.03 | +1.12 ± 0.03 |
| C#CP1O[C@@H]1[C@@H](C)CC | 2.63 ± 0.09 | +0.18 ± 0.03 |
| C#CP/C(O)=C/C.C=C | 2.63 ± 0.03 | +1.48 ± 0.03 |
| C#CP/C(O)=C(/C)CC | 3.18 ± 0.03 | +0.34 ± 0.03 |
| C#CP=C=O.CCCC | 3.20 ± 0.03 | +0.66 ± 0.03 |

Reactions of CC(=C=O)[C@@H](Cl)[C@@H](C)O

| product | barrier (eV) | reaction energy (eV) |
|---|---|---|
| CC1=CC(C)OC1=O.Cl | 0.83 ± 0.03 | -0.87 ± 0.03 |
| CC1=C(O)O[C@H](C)[C@@H]1Cl | 1.90 ± 0.03 | -0.50 ± 0.03 |
| C[C@H]1OC(=O)[C@H](C)[C@H]1Cl | 2.05 ± 0.03 | -1.35 ± 0.03 |
| C[C@@H]1C(=O)O[C@H](C)[C@@H]1Cl | 2.08 ± 0.03 | -1.35 ± 0.03 |
| C/C=C(/Cl)C(C)=C=O.O | 3.10 ± 0.03 | +0.59 ± 0.03 |
| C=CC(Cl)C(C)=C=O.O | 3.23 ± 0.03 | +0.76 ± 0.03 |

Reactions of CC1CPC1=S.OC1C=C1CBr

| product | barrier (eV) | reaction energy (eV) |
|---|---|---|
| C[C@@H]1CP=C1S[C@@]1(CBr)C[C@H]1O | 0.47 ± 0.04 | -2.17 ± 0.04 |

Reactions of OC[N+]#Cc1ccc(Cl)cc1

| product | barrier (eV) | reaction energy (eV) |
|---|---|---|
| C=O.[NH+]#Cc1ccc(Cl)cc1 | 0.94 ± 0.03 | +0.16 ± 0.03 |

Reactions of FC1C=CCC(=S)O1

| product | barrier (eV) | reaction energy (eV) |
|---|---|---|
| C=C/C=C\F.O=C=S | 1.90 ± 0.02 | -0.06 ± 0.02 |
| F.S=c1cccco1 | 2.24 ± 0.03 | +0.03 ± 0.02 |
| FC1C=CC=C(S)O1 | 2.28 ± 0.02 | +0.03 ± 0.02 |
| O=C/C=C\CC(F)=S | 2.52 ± 0.03 | +0.45 ± 0.03 |
| FC1C=COC(=S)C1 | 2.67 ± 0.03 | +0.07 ± 0.02 |
| O=C(F)/C=C\CC=S | 2.91 ± 0.03 | -0.08 ± 0.02 |
| OC(F)/C=C\C=C=S | 3.12 ± 0.03 | +0.75 ± 0.02 |

Reactions of CSC(=S)OC1=CCN1

| product | barrier (eV) | reaction energy (eV) |
|---|---|---|
| C=CC(=N)OC(=S)SC | 1.31 ± 0.03 | -0.94 ± 0.03 |
| C=CC#N.CSC(=O)S | 2.65 ± 0.03 | -1.16 ± 0.03 |
| CC1CNC1=O.S=C=S | 2.91 ± 0.03 | -1.83 ± 0.03 |
| CSC(=S)O[C@@H]1[C@H]2CN21 | 3.17 ± 0.03 | +0.61 ± 0.03 |

Reactions of CC1(SS)CCO1

| product | barrier (eV) | reaction energy (eV) |
|---|---|---|
| CC1=[S+]CCO1.[SH-] | 2.28 ± 0.02 | +1.52 ± 0.02 |
| C=C1CCO1.SS | 2.35 ± 0.02 | +1.17 ± 0.02 |
| CC1=CCO1.SS | 2.44 ± 0.02 | +1.33 ± 0.02 |
| C=C(C)SS.C=O | 2.44 ± 0.02 | +0.63 ± 0.02 |
| C=C.CC(=O)SS | 2.73 ± 0.02 | +0.08 ± 0.02 |
| C=C(CCO)SS | 2.88 ± 0.02 | -0.14 ± 0.02 |
| C/C(=C/CO)SS | 3.95 ± 0.02 | -0.18 ± 0.02 |

Reactions of BC(=N)OC(=C)C#C

| product | barrier (eV) | reaction energy (eV) |
|---|---|---|
| C#CC(=C)O[BH2-]C#[NH+] | 0.32 ± 0.02 | -0.85 ± 0.03 |
| CC1=C=CBC(=N)O1 | 1.91 ± 0.02 | -0.48 ± 0.02 |
| C#CC#C.NC1=[O+][BH2-]1 | 2.24 ± 0.03 | +0.39 ± 0.02 |